Calculated reaction energies (gas phase, electronic energies; reactants and products apart)

{
  "reactant": "CC(=O)CN=C=S.O",
  "reactions_ev": [
    {
      "product": "CC(O)(O)CN=C=S",
      "reaction_energy": -0.46,
      "error": 0.02,
      "type": "addition"
    },
    {
      "product": "CC(=O)CNC(O)=S",
      "reaction_energy": -0.91,
      "error": 0.02,
      "type": "addition"
    }
  ]
}
{
  "reactant": "C=NCSCN",
  "reactions_ev": [
    {
      "product": "C=NC[NH2+]C[S-]",
      "reaction_energy": 1.08,
      "error": 0.02,
      "type": "[3,3] sigmatropic shift"
    },
    {
      "product": "C=NC.NC=S",
      "reaction_energy": 0.15,
      "error": 0.02
    },
    {
      "product": "C1NCSCN1",
      "reaction_energy": -0.7,
      "error": 0.02
    },
    {
      "product": "C=N.C=NCS",
      "reaction_energy": 0.96,
      "error": 0.02
    }
  ]
}
{
  "reactant": "FC(F)(F)CN=C=S.c1ccncc1",
  "reactions_ev": [
    {
      "product": "FC(F)(F)CN1C(=S)[C@H]2C=C[C@@H]1C=N2",
      "reaction_energy": 0.41,
      "error": 0.04,
      "type": "[4+2] cycloaddition"
    },
    {
      "product": "FC(F)(F)/C=N\\C(=S)C1C=NC=CC1",
      "reaction_energy": 1.29,
      "error": 0.04,
      "type": "addition"
    },
    {
      "product": "FC(F)(F)[C@H](N=C=S)[C@H]1C=CCN=C1",
      "reaction_energy": 0.48,
      "error": 0.04,
      "type": "addition"
    }
  ]
}